Calculated reactions, lowest barriers found (gas phase, electronic energies; products apart; closed-shell steps only; machine-learned potential, ±0.6 kcal/mol)

reactant: CC(=O)N/C=C/C(=O)O
product: C/C(O)=N\C=C\C(=O)O
barrier: 45.5 kcal/mol
reaction energy: 12.0 kcal/mol

reactant: CC(=O)N/C=C/C(=O)O
product: C=C(O)N/C=C/C(=O)O
barrier: 69.8 kcal/mol
reaction energy: 25.0 kcal/mol

reactant: CC(=O)N/C=C/C(=O)O
product: C=C=O.N=CCC(=O)O
barrier: 80.9 kcal/mol
reaction energy: 41.9 kcal/mol

reactant: CC(=O)N/C=C/C(=O)O
product: C.O=C=N/C=C/C(=O)O
barrier: 86.8 kcal/mol
reaction energy: 18.4 kcal/mol

---

reactant: COc1ccc(/C=C\C(=O)O)cc1
product: C=Cc1ccc(OC)cc1.O=C=O
barrier: 61.3 kcal/mol
reaction energy: -5.4 kcal/mol

---

reactant: O=C(O)/C=C\F
product: C=CF.O=C=O
barrier: 69.3 kcal/mol
reaction energy: -6.4 kcal/mol